Computed reactions and their energies (gas phase, electronic energies; relative to separate molecules; ±0.04 eV)

reactant: C/[CH:4]=C(\N)C#[CH:3].SC1([N:2]=[CH2:1])CS1
product: C[C@H:4]1C(N)=C=[CH:3][CH2:1][N:2]1[C@@]1(S)CS1
bonds: formed C1-C3, N2-C4
reaction energy: -0.52 eV

reactant: C/C=C(\N)[C:3]#[CH:2].C=NC1([SH:1])CS1
product: C=NC1([S:1][C:3](/C(N)=C/C)=[CH2:2])CS1
bonds: broken S1-H4; formed S1-C3, H4-C2
reaction energy: -1.66 eV

reactant: C/[CH:3]=C(\N)C#[CH:2].C=NC1(S)S[CH2:1]1
product: C=N[C@@]1(S)S[C@H:1]1[CH:2]=C=C(N)[CH2:3]C
bonds: broken C1-H4; formed C1-C2, H4-C3
reaction energy: -1.09 eV